Calculated start, saddle point and product (electronic energies, gas phase; from a machine-learned potential, ±2 kJ/mol)

CCC(C)(F)C1CC1 → C/C=C(\C)C1CC1.F (loss of hydrogen fluoride)

Reactant (Å):
C 2.588 0.141 -0.404
C 1.179 -0.324 -0.746
C 0.124 0.055 0.283
C 0.430 -0.446 1.679
F 0.107 1.462 0.355
C -1.243 -0.393 -0.170
C -2.468 0.347 0.276
C -2.015 0.426 -1.160
H 2.982 -0.371 0.472
H 2.602 1.211 -0.206
H 3.264 -0.058 -1.234
H 1.156 -1.409 -0.864
H 0.865 0.104 -1.699
H -0.377 -0.171 2.354
H 1.360 -0.017 2.047
H 0.524 -1.532 1.672
H -1.332 -1.469 -0.256
H -2.314 1.227 0.880
H -3.353 -0.227 0.502
H -1.570 1.356 -1.476
H -2.593 -0.094 -1.908

Transition state (Å), 242 kJ/mol above it:
C 2.623 -0.261 -0.417
C 1.146 -0.208 -0.729
C 0.158 -0.155 0.278
C 0.499 0.063 1.707
F -0.120 1.856 -0.153
C -1.218 -0.608 -0.033
C -2.435 0.213 0.255
C -2.024 -0.062 -1.171
H 2.919 -1.240 -0.036
H 2.909 0.487 0.319
H 3.198 -0.068 -1.318
H 0.820 -0.697 -1.642
H 0.744 0.967 -0.796
H -0.349 0.466 2.248
H 1.354 0.720 1.816
H 0.761 -0.914 2.127
H -1.298 -1.677 0.144
H -2.256 1.217 0.605
H -3.302 -0.296 0.645
H -1.601 0.774 -1.705
H -2.609 -0.762 -1.748

Product (Å), at 45 kJ/mol:
C 2.554 0.159 -0.461
C 1.126 -0.263 -0.610
C 0.211 -0.425 0.361
C 0.467 -0.220 1.826
F 0.079 2.564 -0.408
C -1.174 -0.881 0.050
C -2.314 0.106 0.043
C -1.865 -0.548 -1.237
H 3.219 -0.645 -0.780
H 2.814 0.425 0.561
H 2.767 1.019 -1.097
H 0.807 -0.481 -1.623
H 0.275 1.655 -0.364
H -0.214 0.534 2.223
H 1.485 0.086 2.046
H 0.265 -1.146 2.365
H -1.418 -1.845 0.481
H -2.067 1.150 0.170
H -3.254 -0.202 0.474
H -1.342 0.077 -1.945
H -2.502 -1.298 -1.678

Bond lengths, start to saddle to product (Å; atoms in order): C2–H13 1.09, 1.24, 2.11; C3–F5 1.41, 2.08, 3.09; F5–H13 2.58, 1.40, 0.93


BC1CCSN1 → [BH3-]C1C=[NH+]SC1

Reactant (Å):
B 0.690 -0.453 -1.738
C -0.497 -0.223 -0.763
C 0.110 0.916 0.152
C 0.141 0.384 1.586
S 0.231 -1.413 1.390
N -0.843 -1.396 0.067
H 0.862 0.331 -2.619
H 1.470 -1.327 -1.545
H -1.405 0.135 -1.246
H -0.474 1.830 0.068
H 1.133 1.160 -0.157
H 1.003 0.738 2.148
H -0.770 0.647 2.123
H -1.785 -1.292 0.428

Transition state (Å), 96 kJ/mol above it:
B 0.846 0.036 -1.280
C -0.760 -0.236 -0.656
C -0.131 0.773 0.085
C 0.197 0.353 1.494
S 0.106 -1.464 1.410
N -0.950 -1.486 0.052
H 0.709 0.602 -2.319
H 1.362 -1.024 -1.140
H -1.474 -0.034 -1.438
H -0.266 1.817 -0.146
H 1.489 0.785 -0.542
H 1.193 0.641 1.818
H -0.546 0.782 2.168
H -1.908 -1.508 0.387

Product (Å), at 83 kJ/mol:
B 1.019 0.178 -1.291
C -0.875 -0.270 -0.528
C -0.257 0.753 0.118
C 0.155 0.417 1.526
S 0.047 -1.401 1.560
N -0.917 -1.512 0.124
H 0.720 0.898 -2.198
H 1.042 -0.997 -1.506
H -1.429 -0.178 -1.449
H -0.330 1.776 -0.213
H 1.894 0.553 -0.562
H 1.184 0.693 1.740
H -0.511 0.899 2.244
H -1.874 -1.774 0.325

Bond lengths, start to saddle to product (Å; atoms in order): B1–C2 1.55, 1.74, 2.09; C3–H11 1.10, 1.74, 2.27; B1–C3 2.40, 1.83, 1.99; B1–H11 2.30, 1.23, 1.20


C=C1OCN2N(C1=N)C2(C)C → C=C1OC[N+](=C(C)C)[N-]C1=N (ring opening)

Reactant (Å):
C 2.008 0.068 -2.513
C 1.082 0.017 -1.558
O -0.251 -0.102 -1.868
C -0.867 -1.180 -1.164
N -0.645 -1.259 0.257
N 0.593 -0.627 0.785
C 1.346 0.179 -0.107
N 2.190 0.974 0.416
C -0.737 -0.123 1.142
C -1.185 1.240 0.688
C -1.151 -0.478 2.542
H 1.727 -0.026 -3.551
H 3.047 0.208 -2.258
H -0.492 -2.113 -1.588
H -1.936 -1.091 -1.342
H 2.663 1.498 -0.316
H -2.268 1.308 0.788
H -0.739 1.990 1.340
H -0.918 1.461 -0.339
H -2.238 -0.468 2.625
H -0.779 -1.465 2.795
H -0.743 0.251 3.241

Transition state (Å), 134 kJ/mol above it:
C 1.690 1.072 -1.909
C 1.104 0.071 -1.245
O 0.067 -0.571 -1.878
C -0.668 -1.527 -1.122
N -0.628 -1.279 0.277
N 0.731 -1.281 0.822
C 1.518 -0.366 0.136
N 2.641 -0.044 0.672
C -1.026 -0.139 0.864
C -1.533 1.049 0.122
C -1.081 -0.083 2.352
H 1.369 1.318 -2.910
H 2.491 1.635 -1.465
H -0.244 -2.520 -1.268
H -1.690 -1.483 -1.491
H 3.223 0.450 0.003
H -2.509 1.325 0.520
H -0.862 1.891 0.318
H -1.588 0.897 -0.951
H -2.096 0.192 2.655
H -0.792 -1.034 2.784
H -0.408 0.689 2.726

Product (Å), at -16 kJ/mol:
C 2.826 0.901 -1.851
C 1.820 0.282 -1.235
O 0.569 0.327 -1.816
C -0.331 -0.553 -1.222
N -0.391 -0.264 0.212
N 0.763 -0.387 0.893
C 1.896 -0.376 0.106
N 2.988 -0.843 0.599
C -1.501 0.028 0.852
C -2.854 0.009 0.218
C -1.368 0.325 2.301
H 2.669 1.379 -2.805
H 3.796 0.952 -1.386
H -0.007 -1.591 -1.321
H -1.289 -0.390 -1.694
H 3.739 -0.731 -0.076
H -3.565 -0.402 0.932
H -3.188 1.022 -0.019
H -2.918 -0.591 -0.684
H -2.308 0.699 2.700
H -1.073 -0.577 2.842
H -0.565 1.043 2.468

Changing bonds at start, saddle and product (Å; atoms numbered as listed): N6–C9 1.47, 2.10, 2.30